Easiest reactions found, calculated (gas phase, no zero-point energy; products apart; ±0.6 kcal/mol)

Start: NCCOC=C1CC1

| product | reaction energy (kcal/mol) | barrier (kcal/mol) |
|---|---|---|
| C=CN.O=CC1CC1 | -9.8 | 49.2 |
| C1COC(C2CC2)N1 | -25.0 | 49.9 |
| NCCC1(C=O)CC1 | -30.7 | 72.9 |
| [CH-]1[OH+]CCNC12CC2 | 58.4 | 73.3 |
| C=N.[CH2-][OH+]C=C1CC1 | 111.5 | 101.1 |